Lowest calculated barriers found (gas phase, electronic energies; products apart; machine-learned potential)

product, barrier, reaction energy (kcal/mol)

# CC(=O)C(C)(Cl)CS
C/C(O)=C(/C)Cl.C=S	45.1 ± 0.6	+40.0 ± 0.6
C[C@]1(Cl)CS[C@]1(C)O	46.4 ± 0.6	+5.0 ± 0.6
C=C(CS)C(C)=O.Cl	54.5 ± 0.6	+18.6 ± 0.6  (loss of hydrogen chloride)
CC(=O)/C(C)=C\S.Cl	56.8 ± 0.6	+14.8 ± 0.6  (loss of hydrogen chloride)
CC1(Cl)[CH-][SH+]C1(C)O	71.2 ± 0.6	+66.3 ± 0.6
C=C(O)C(C)(Cl)CS	71.8 ± 0.6	+12.7 ± 0.6  ([1,3] hydrogen shift)
CC(=O)CC(C)(S)Cl	90.5 ± 2.1	+2.2 ± 0.6